Lowest calculated barriers found (gas phase, electronic energies; reactants and products apart; closed-shell steps only; from a machine-learned potential)

reaction, reaction energy, barrier (kcal/mol)
COP(C)C(C)O >> C/P=C(/C)O.CO  29 ± 1  69 ± 1
COP(C)C(C)O >> C=CP(C)OC.O  14 ± 1  71 ± 1
COP(C)C(C)O >> CC=O.COPC  19 ± 1  83 ± 1
COP(C)C(C)O >> C=O.CPC(C)O  32 ± 1  83 ± 1
COP(C)C(C)O >> COC(C)P(C)O  -2 ± 1  85 ± 1
COC1=CCC(=O)C(=O)O1 >> COC1=CCC(=O)O1.[C-]#[O+]  -5 ± 1  47 ± 1
COC1=CCC(=O)C(=O)O1 >> COC(=O)C1CC(=O)C1=O  -3 ± 1  51 ± 2
COC1=CCC(=O)C(=O)O1 >> COC(=O)/C=C\C(=O)C=O  1 ± 1  63 ± 1
COC1=CCC(=O)C(=O)O1 >> COc1ccc(O)c(=O)o1  -14 ± 1  66 ± 1
COC1=CCC(=O)C(=O)O1 >> COC(=O)C(=O)CC=C=O  0 ± 1  71 ± 1
COC1=CCC(=O)C(=O)O1 >> C=O.O=C1CC=COC1=O  16 ± 1  113 ± 1
CC(N)([SiH3])C(N)(N)C(=O)CN >> CC(N)([SiH3])C(=N)C(=O)CN.N  11 ± 1  53 ± 1
CC(N)([SiH3])C(N)(N)C(=O)CN >> CC(N)([SiH3])C(=N)N.NCC=O  13 ± 1  63 ± 1
CC(N)([SiH3])C(N)(N)C(=O)CN >> CC([SiH2]N)C(N)(N)C(=O)CN  -30 ± 1  68 ± 1
CC(N)([SiH3])C(N)(N)C(=O)CN >> CC(N)([SiH2]CN)C(N)(N)C=O  1 ± 1  74 ± 1
CCB1CC1CC >> C/C=C/CBCC  -12 ± 1  15 ± 1
CCB1CC1CC >> C/C=C\CBCC  -11 ± 1  16 ± 1
CCB1CC1CC >> C=CCCBCC  -8 ± 1  34 ± 1
CCB1CC1CC >> C=C(BCC)CC  -13 ± 1  34 ± 1
CCB1CC1CC >> CCB/C=C/CC  -15 ± 1  38 ± 1
CCB1CC1CC >> CCB1CCCC1  -35 ± 1  46 ± 1
NOC1CNCS/C1=C/S >> C=NCC(ON)C(=S)CS  17 ± 1  48 ± 1
C[C@@H]1[C@@]23C=C[C@@]12O3.N[C]C1=CP1 >> CC1C(=O)C=C/C1=C(/N)C1=CP1  -160 ± 1  -2 ± 1